Isomers by computed energy, eV (gas phase, electronic energies; best shapes found; from a machine-learned potential, ±0.02 eV)

isomer,energy
NC(F)N1CC(=S)N1,0.00
NC(F)N1CC(S)=N1,0.35
F[C@H]1N[C@@]2(S)CN1N2,0.84
C=C([S-])/[NH+]=N/C(N)F,1.18